Reactions found by calculation (gas phase, electronic energies; reactants and products apart; closed-shell steps only; from a machine-learned potential, ±0.6 kcal/mol)

S=C1OC[CH:3](C=[NH:4])[N:2]1[CH3:1] → S=C(OC/[CH:3]=C/[NH2:4])[N:2]=[CH2:1] (rearrangement): broken C1–H5, N2–C3; formed N4–H5; barrier 55 kcal/mol, reaction energy 21 kcal/mol

CN1C(=S)OC[CH:1]1C=[NH:2] → CN1C(=S)OC/[C:1]1=C\[NH2:2] ([1,3] hydrogen shift): broken C1–H3; formed N2–H3; barrier 65 kcal/mol, reaction energy -2 kcal/mol

C[N:1]1C(=[S:2])OC[CH:3]1[CH:4]=N → C/[N:1]=C(/OC[CH:3]=[C:4]=N)[SH:2] (rearrangement): broken N1–C3, C4–H5; formed S2–H5; barrier 84 kcal/mol, reaction energy 30 kcal/mol

CN1C(C=N)[CH2:3][O:2][C:1]1=S → CN(C(C=N)[CH:3]=[O:2])[CH:1]=S (rearrangement): broken C1–O2, C3–H4; formed C1–H4; barrier 88 kcal/mol, reaction energy 13 kcal/mol

CN1C(=S)OC[CH:1]1[CH:2]=[NH:3] → CN1C(=S)OC[CH2:1]1.[CH:2]#[N:3] (loss of hydrogen cyanide): broken C1–C2, N3–H4; formed C1–H4; barrier 102 kcal/mol, reaction energy 9 kcal/mol


OCC[C:1](OCOc1cccc[cH:3]1)=[S:2] → OCC[C:1]1([SH:2])OCOc2cccc[c:3]21 (rearrangement): broken C3–H4; formed C1–C3, S2–H4; barrier 56 kcal/mol, reaction energy -8 kcal/mol

OCC[C:1](=S)[O:2][CH2:3]Oc1ccccc1 → OCC[CH:1]=S.c1ccc(O[CH:3]=[O:2])cc1 (fragmentation): broken C1–O2, C3–H4; formed C1–H4; barrier 66 kcal/mol, reaction energy 9 kcal/mol

OC[CH2:1]C(OCO[c:3]1cccc[cH:4]1)=[S:2] → OC/[CH:1]=C1/OCO[C@@H:3]2C=CC=C[C@H:4]2[S:2]1 (rearrangement): broken C1–H5; formed S2–C4, C3–H5; barrier 71 kcal/mol, reaction energy 34 kcal/mol

OCCC(=S)O[CH2:1][O:2][c:3]1ccccc1 → OCCC(=S)O[CH:1]=[O:2].c1cc[cH:3]cc1 (fragmentation): broken C1–H4, O2–C3; formed C3–H4; barrier 99 kcal/mol, reaction energy 5 kcal/mol


C[C:1](CCO)=[O:2].[N+](#[CH:3])[O-:4] → C[C:1]1(CCO)[O:2][CH:3]=N[O:4]1 ([3+2] cycloaddition): formed C1–O4, O2–C3; barrier 18 kcal/mol, reaction energy -32 kcal/mol

CC(=O)CCO.[N+](#[CH:1])[O-:2] → CC(=O)CCO.[N+](#[C-:1])[OH:2] (hydrogen shift, carried by another molecule): broken C1–H3; formed O2–H3; barrier 40 kcal/mol, reaction energy 15 kcal/mol

CC(=O)C[CH2:1]O.[N+](#[CH:2])[O-:3] → CC(=O)C[CH:1](O)/[CH:2]=N\[OH:3] (addition): broken C1–H4; formed C1–C2, H4–O3; barrier 54 kcal/mol, reaction energy -35 kcal/mol